Lowest calculated barriers found (electronic energies, gas phase; reactants and products apart; closed-shell steps only; machine-learned potential)

# CC(=O)C#[PH2].CC(C)=CCN
1. CC(=O)[C@]1(P)[C@H](CN)C1(C)C; barrier 24 ± 3 kJ/mol   reaction energy -287 ± 3 kJ/mol  ([2+1] cycloaddition)
2. CC(=O)C(P)C/C(C)=C/CN; barrier 41 ± 3 kJ/mol   reaction energy -303 ± 3 kJ/mol  (addition)

---

# CSNSC
1. C=S.CSN; barrier 248 ± 1 kJ/mol   reaction energy 72 ± 1 kJ/mol

---

# CC1CNC(O)=NC1(C)C
1. CC1CNC(=O)NC1(C)C; barrier 134 ± 3 kJ/mol   reaction energy -58 ± 3 kJ/mol  ([1,3] hydrogen shift)
2. CC(CN)C(C)(C)N=C=O; barrier 203 ± 3 kJ/mol   reaction energy 33 ± 3 kJ/mol
3. CC1CN=C=NC1(C)C.O; barrier 277 ± 3 kJ/mol   reaction energy 237 ± 3 kJ/mol  (loss of water)
4. C.CC1=NC(O)=NCC1C; barrier 331 ± 3 kJ/mol   reaction energy 77 ± 3 kJ/mol  (loss of methane)
5. C=C(C)C(C)(C)/N=C(\N)O; barrier 369 ± 3 kJ/mol   reaction energy 69 ± 3 kJ/mol
6. C=CCNC(O)N=C(C)C; barrier 385 ± 3 kJ/mol   reaction energy 156 ± 3 kJ/mol

---

# CCC1=C(C)CN=C1
1. CCC1=CN=CC1C; barrier 127 ± 2 kJ/mol   reaction energy 19 ± 2 kJ/mol  ([1,5] hydrogen shift)
2. CCc1c[nH]cc1C; barrier 166 ± 2 kJ/mol   reaction energy -49 ± 2 kJ/mol  ([1,5] hydrogen shift)
3. CC[C@]12C=NC[C@H]1C2; barrier 305 ± 9 kJ/mol   reaction energy 58 ± 2 kJ/mol
4. CCC1=C(C)CN[C]1; barrier 339 ± 2 kJ/mol   reaction energy 142 ± 2 kJ/mol  ([1,2] hydrogen shift)

---

# C=C[C@]1(F)CC(=C)C[C@@H]1O
1. C=C(CC=O)C/C(F)=C\C; barrier 180 ± 3 kJ/mol   reaction energy 27 ± 3 kJ/mol
2. C=C1CCC=C(F)C(O)C1; barrier 193 ± 3 kJ/mol   reaction energy 3 ± 3 kJ/mol  ([3,3] sigmatropic shift)
3. C=C1C[C@@H]2O[C@@H](C)[C@]2(F)C1; barrier 283 ± 3 kJ/mol   reaction energy 16 ± 3 kJ/mol
4. C=CC1(F)C=CC(=C)C1.O; barrier 296 ± 3 kJ/mol   reaction energy 40 ± 3 kJ/mol  (loss of water)
5. O[C@H]1CC2=C[C@@]1(F)CCC2; barrier 346 ± 3 kJ/mol   reaction energy 111 ± 3 kJ/mol
6. C[C@@H]1CC2=C[C@H](O)[C@@]1(F)C2; barrier 348 ± 3 kJ/mol   reaction energy 155 ± 3 kJ/mol
7. C=CC(F)(C=O)CC(=C)C; barrier 367 ± 3 kJ/mol   reaction energy 44 ± 3 kJ/mol
8. C[C@H]1CC2=C[C@]1(F)[C@@H](O)C2; barrier 396 ± 9 kJ/mol   reaction energy 258 ± 9 kJ/mol

---

# O/C(F)=C\F.O=C1OBS1
1. O=C(S)OBO/C(F)=C\F; barrier 61 ± 3 kJ/mol   reaction energy -118 ± 3 kJ/mol
2. O=C(F)[C@H](F)[C@]1(O)OBS1; barrier 75 ± 3 kJ/mol   reaction energy -116 ± 3 kJ/mol  (addition)
3. O=C(F)[C@H](F)[C@@]1(O)OBS1; barrier 83 ± 3 kJ/mol   reaction energy -114 ± 3 kJ/mol  (addition)

---

# CC(CS)C(O)O
1. CC(C=O)CS.O; barrier 195 ± 2 kJ/mol   reaction energy 43 ± 2 kJ/mol  (loss of water)
2. C[C@H]1CS[C@@H]1O.O; barrier 247 ± 2 kJ/mol   reaction energy 61 ± 2 kJ/mol  (loss of water)
3. C/C(=C/O)CS.O; barrier 297 ± 2 kJ/mol   reaction energy 71 ± 2 kJ/mol  (loss of water)
4. C=C(C)C(O)O.S; barrier 301 ± 2 kJ/mol   reaction energy 89 ± 2 kJ/mol  (loss of hydrogen sulfide)
5. C=S.CCC(O)O; barrier 343 ± 2 kJ/mol   reaction energy 114 ± 2 kJ/mol
6. CCCS.O=CO; barrier 348 ± 2 kJ/mol   reaction energy 9 ± 2 kJ/mol  (loss of formic acid)

---

# CC(CF)(CCl)ON
1. CC(Cl)(CF)CON; barrier 247 ± 2 kJ/mol   reaction energy 6 ± 2 kJ/mol
2. C/C(=C/Cl)CF.NO; barrier 287 ± 2 kJ/mol   reaction energy 82 ± 2 kJ/mol
3. C/C(=C\F)CCl.NO; barrier 315 ± 2 kJ/mol   reaction energy 75 ± 2 kJ/mol